Easiest reactions found, calculated (electronic energies, gas phase; reactants and products apart; closed-shell steps only; from a machine-learned potential)

reactant: C[SiH2]C(C)=N.PCC(Br)Br
product: CC=N.C[SiH2]PCC(Br)Br
barrier: 294 ± 3 kJ/mol
reaction energy: -30 ± 3 kJ/mol

reactant: C[SiH2]C(C)=N.PCC(Br)Br
product: C.C[SiH2]C(=N)PCC(Br)Br
barrier: 357 ± 3 kJ/mol
reaction energy: -16 ± 3 kJ/mol

---

reactant: C#COC(=C=O)C1CC=CS1
product: C=C=O.O=C=C=C1CC=CS1
barrier: 150 ± 3 kJ/mol
reaction energy: -113 ± 3 kJ/mol

reactant: C#COC(=C=O)C1CC=CS1
product: O=C=COC#CC1CC=CS1
barrier: 164 ± 3 kJ/mol
reaction energy: 9 ± 3 kJ/mol

reactant: C#COC(=C=O)C1CC=CS1
product: C#COC(=C=O)/C=C/CC=S
barrier: 289 ± 3 kJ/mol
reaction energy: 70 ± 3 kJ/mol

---

reactant: CC(=S)PCS.CC1N=C(N)S1
product: C[C@H]1N=C(N[C@](C)(S)PCS)S1
barrier: 135 ± 4 kJ/mol
reaction energy: -46 ± 4 kJ/mol

---

reactant: N[C@]12C[C@H]1N2
product: N=CC[C]N
barrier: 111 ± 2 kJ/mol
reaction energy: -36 ± 2 kJ/mol

reactant: N[C@]12C[C@H]1N2
product: C=CC(=N)N
barrier: 114 ± 2 kJ/mol
reaction energy: -221 ± 1 kJ/mol

reactant: N[C@]12C[C@H]1N2
product: C=C(N)C=N
barrier: 152 ± 1 kJ/mol
reaction energy: -189 ± 1 kJ/mol

reactant: N[C@]12C[C@H]1N2
product: NC1=[NH+][CH-]C1
barrier: 172 ± 8 kJ/mol
reaction energy: 35 ± 1 kJ/mol

reactant: N[C@]12C[C@H]1N2
product: NC1CC=N1
barrier: 231 ± 1 kJ/mol
reaction energy: -134 ± 1 kJ/mol

reactant: N[C@]12C[C@H]1N2
product: NC1C[C]N1
barrier: 243 ± 2 kJ/mol
reaction energy: 7 ± 1 kJ/mol